Computed reactions, easiest found (gas phase, electronic energies; reactants and products apart)

**CC1ON=C1Br.NC1=NOSS1**
* C[C@@H]1ON[C@]1(Br)N1OSSC1=N, activation energy 26.2 ± 0.9 kcal/mol; reaction energy -3.9 ± 0.8 kcal/mol
* CC1OS2(#[N+][C-]1Br)ON=C(N)S2, activation energy 30.3 ± 2.2 kcal/mol; reaction energy -44.1 ± 0.9 kcal/mol
* CC1=C(Br)N(C2(N)NOSS2)O1, activation energy 40.7 ± 0.8 kcal/mol; reaction energy +3.0 ± 0.8 kcal/mol

* * *

**COC[C@@]1(Cl)[C@H](O)[C@H]1F**
* COC/C(C=O)=C\F.Cl, activation energy 33.0 ± 0.6 kcal/mol; reaction energy -6.7 ± 0.6 kcal/mol
* COCC(Cl)(C=O)CF, activation energy 54.7 ± 0.7 kcal/mol; reaction energy -20.5 ± 0.6 kcal/mol
* COC[C@H](Cl)[C@H](F)C=O, activation energy 60.0 ± 2.1 kcal/mol; reaction energy -19.7 ± 0.6 kcal/mol
* COC/C(Cl)=C(/O)CF, activation energy 70.1 ± 0.6 kcal/mol; reaction energy -16.3 ± 0.6 kcal/mol
* COCC1(Cl)C=C1O.F, activation energy 80.6 ± 0.6 kcal/mol; reaction energy +24.1 ± 0.6 kcal/mol

* * *

**[SiH3]C1(OC2=CCC2)C=N1**
* O=C1CC[C@@H]1[C@H]1N=C1[SiH3], activation energy 23.1 ± 0.7 kcal/mol; reaction energy -28.4 ± 0.6 kcal/mol
* O=C1CC[C@@H]1[C@@H]1N=C1[SiH3], activation energy 24.5 ± 0.6 kcal/mol; reaction energy -29.6 ± 0.6 kcal/mol
* O=C1CCC1N1C=C1[SiH3], activation energy 32.9 ± 0.8 kcal/mol; reaction energy +6.6 ± 0.6 kcal/mol
* C=CC(=C)OC1([SiH3])C=N1, activation energy 36.9 ± 0.7 kcal/mol; reaction energy -8.6 ± 0.6 kcal/mol
* [C-]#[N+]C([SiH3])OC1=CCC1, activation energy 41.0 ± 0.7 kcal/mol; reaction energy -13.7 ± 0.7 kcal/mol
* O=C1CCC1.[SiH2]=C1C=N1, activation energy 54.3 ± 2.2 kcal/mol; reaction energy +25.8 ± 0.6 kcal/mol
* O=C=CCCC1N=C1[SiH3], activation energy 58.7 ± 0.6 kcal/mol; reaction energy -25.4 ± 0.6 kcal/mol